Calculated barriers (electronic energies, gas phase; relative to separate molecules; closed-shell steps only)

# C=C1C[C@H](Br)CN1[C@@H](O)F
1. C=C1CC(Br)CN1C=O.F; activation energy 25.6 ± 0.7 kcal/mol  (loss of hydrogen fluoride)
2. CC1=NCC(Br)C1.O=CF; activation energy 29.1 ± 0.7 kcal/mol
3. C=C1CC(Br)CN1.O=CF; activation energy 39.5 ± 0.7 kcal/mol
4. C=C(CC(Br)CF)/N=C/O; activation energy 79.5 ± 0.7 kcal/mol
5. Br.Cc1cccn1C(O)F; activation energy 81.1 ± 0.7 kcal/mol  (loss of hydrogen bromide)
6. C=C(Br)C/C(C)=N/C(O)F; activation energy 82.5 ± 2.1 kcal/mol

* * *

# CNCOC(C)(C#CF)CP
1. CC(=C=CF)CP.CNC=O; activation energy 33.5 ± 0.8 kcal/mol
2. C=NC.CC(O)(C#CF)CP; activation energy 48.6 ± 0.8 kcal/mol

* * *

# O[C@H]1SC[C@H](O)NS1
1. NSC(O)SCC=O; activation energy 43.4 ± 0.6 kcal/mol
2. O=CSNC(O)CS; activation energy 47.5 ± 0.6 kcal/mol
3. O=CSCC(O)NS; activation energy 47.7 ± 0.6 kcal/mol
4. O.OC1SCC=NS1; activation energy 56.9 ± 0.6 kcal/mol  (loss of water)
5. O.OC1SC=CNS1; activation energy 70.7 ± 0.6 kcal/mol  (loss of water)
6. CSC(O)SNC=O; activation energy 77.2 ± 0.6 kcal/mol

* * *

# C/C=C(\O)C(Cl)NO
1. C/C=C(O)/C=[NH+]\O.[Cl-]; activation energy 10.4 ± 0.6 kcal/mol  (dissociation)
2. C/C=C(O)/C=N/O.Cl; activation energy 18.5 ± 0.6 kcal/mol  (loss of hydrogen chloride)
3. C/C=C(\O)C(=N)Cl.O; activation energy 64.6 ± 0.6 kcal/mol  (loss of water)
4. CC=C(O)O.N=CCl; activation energy 66.7 ± 2.1 kcal/mol

* * *

# C=C1COC1F.NCC1=NOC1
1. F[C@H]1OC[C@@H]1CNCC1=NOC1; activation energy 46.6 ± 0.8 kcal/mol  (addition)

* * *

# C/C=C(\C)C#CONC
1. C/C=C(\C)C=C=O.C=N; activation energy 12.8 ± 0.7 kcal/mol

* * *

# CCC(C)(Br)COCN
1. Br.CC/C(C)=C/OCN; activation energy 48.6 ± 0.6 kcal/mol  (loss of hydrogen bromide)
2. C=N.CCC(C)(Br)CO; activation energy 59.4 ± 0.6 kcal/mol
3. CCC(CBr)COCN; activation energy 64.4 ± 0.6 kcal/mol
4. CCC(C)(Br)C=O.CN; activation energy 66.8 ± 0.6 kcal/mol  (loss of methylamine)
5. C=N.CCC(C)(Br)C=O.[H][H]; activation energy 72.9 ± 0.7 kcal/mol

* * *

# CC(O)CC(=O)N1C=NO1
1. CC(O)CC(=O)/N=C/N=O; activation energy 25.8 ± 2.1 kcal/mol  (ring opening)
2. C=CCC(=O)N1C=NO1.O; activation energy 75.5 ± 0.7 kcal/mol  (loss of water)
3. CC(O)/C=C(\O)N1C=NO1; activation energy 76.8 ± 0.8 kcal/mol  ([1,3] hydrogen shift)

* * *

# C#COC(C)=C=CP
1. CC#CC(P)C=C=O; activation energy 19.3 ± 0.6 kcal/mol  ([3,3] sigmatropic shift)
2. C=C=C=CP.C=C=O; activation energy 38.0 ± 0.6 kcal/mol  (loss of ketene)
3. C#CO/C(C)=C\C=P; activation energy 47.2 ± 0.6 kcal/mol  ([1,3] hydrogen shift)

* * *

# CC1=NC1(O)F.CN1C=CN1Cl
1. CC1=NC1=O.CN1C=CN1Cl.F; activation energy 26.3 ± 0.8 kcal/mol  (loss of hydrogen fluoride)
2. CC1=N[C@]1(F)O[C@@H]1CN(C)N1Cl; activation energy 40.6 ± 0.9 kcal/mol  (addition)

* * *

# C=N[C@]1(NOC)OCO[C@@H]1N
1. C=N/C(=N\OC)C(N)OCO; activation energy 46.5 ± 0.8 kcal/mol
2. C=NC(=N)OCO[C]N.CO; activation energy 56.2 ± 0.8 kcal/mol  (loss of methanol)
3. C/N=C(\NOC)OCOC=N; activation energy 57.3 ± 0.8 kcal/mol
4. CON[C@]12NCN[C@H]1OCO2; activation energy 59.9 ± 0.8 kcal/mol
5. C=NC(C=N)(NOC)OCO; activation energy 61.8 ± 0.8 kcal/mol
6. C/N=C(\NOC)C(N)OC=O; activation energy 63.4 ± 0.8 kcal/mol
7. C=NC1=NC(N)OCO1.CO; activation energy 64.0 ± 0.9 kcal/mol  (loss of methanol)

* * *

# COC1=C(S)BNC1
1. C[SH+]C1=[BH-]NCC1=O; activation energy 51.1 ± 2.1 kcal/mol  ([1,4] shift of a group)
2. B=NC/C(=C/S)OC; activation energy 78.3 ± 0.6 kcal/mol
3. COC1=CN[BH2-]C1=[SH+]; activation energy 83.1 ± 0.6 kcal/mol  (hydrogen shift)
4. COC1=C2S[BH-]2[NH2+]C1; activation energy 87.9 ± 0.6 kcal/mol